Calculated reaction energies (electronic energies, gas phase; relative to the pair in contact; products in contact; ±0.6 kcal/mol)

CC(=O)C1CCC1.[Cl-]

| product | reaction energy (kcal/mol) | kind |
|---|---|---|
| C/C([O-])=C\CCCCl | +27.8 |  |
| C=CC/C=C(\C)[O-].Cl | +43.4 |  |